Isomers by computed energy, kcal/mol (gas phase, no zero-point energy; best shapes found; ±0.6 kcal/mol)

C[C@@H]1CCCO[C@@]1(Cl)CO < C=CC[C@@H](C)[C@](O)(Cl)CO < C/C(CCCO)=C(/Cl)CO < CC(CCCO)/C(Cl)=C\O
0, 13, 21, 23

O=C1CC(F)SC(=O)N1 < O=CN1CC(F)SC1=O < O=C1N=C(O)CC(F)S1 < O=C=NSC(F)CC=O < O=C1SC(F)C=CN1O < O=C1S[C@@H](F)C[C@@H]2ON12 < OC1=NOC=CC(F)S1
0, 7, 14, 42, 60, 79, 87

N/C=C\CN=C=O < C=NC(=O)/C=C\N < C=N/C(O)=C/C=N < C=NC(=O)CC=N
0, 4, 12, 14

C[C@@]1(S)C[C@@H](Br)C=N1 < CC(=S)/N=C\C(C)Br < C/C(S)=N/C=C(\C)Br
0, 9, 10